Computed reactions, easiest found (gas phase, electronic energies; products apart; ±0.5 kcal/mol)

reaction, barrier, reaction energy (kcal/mol)
OC(F)OCF -> F.O=COCF | 37.8 | 2.8
OC(F)OCF -> O=CF.OCF | 47.6 | 11.2
OC(F)OCF -> FCF.O=CO | 78.6 | 2.5
OC(F)OCF -> O=C(F)OCF.[H][H] | 85.4 | 15.6
CC(Cl)CC(=N)O -> CC(Cl)CC(N)=O | 34.2 | -11.8
CC(Cl)CC(=N)O -> C/C=C/C(=N)O.Cl | 59.0 | 17.0
CC(Cl)CC(=N)O -> C=CCC(=N)O.Cl | 62.2 | 20.8
CC(Cl)CC(=N)O -> CC(Cl)CC#N.O | 64.8 | 9.4
CC(Cl)CC(=N)O -> C=C(N)O.C=CCl | 69.4 | 39.8
CC(Cl)CC(=N)O -> CC(Cl)/C=C(/N)O | 72.5 | 10.9
CC(Cl)CC(=N)O -> CC(CCl)C(=N)O | 83.7 | 2.0